[1,4] hydrogen shift: 12 computed examples (electronic energies, gas phase; closed-shell steps only)

barrier, reaction energy in kcal/mol
NC1=NCCC1(O)S>>NC1=[NH+]CCC1([O-])S  56.8 ± 0.6  23.7 ± 0.6
CO/C(O)=C(\F)N(C)N>>COC(O)/C(F)=[N+](/C)[NH-]  49.4 ± 0.6  11.8 ± 0.7
C=NN(N)C(=C)C>>C=N[N+](=N)[C-](C)C  71.5 ± 0.5  14.0 ± 0.5
COC/C=[O+]/CC(F)F>>COCCOC[C+](F)F  43.6 ± 0.6  33.0 ± 0.6
COC(C=C=NN)SSC>>COC(CC#[N+][NH-])SSC  62.3 ± 0.7  10.6 ± 0.7
O=NC(=C=S)C1CCC1>>O[N-]C(C#[S+])=C1CCC1  41.4 ± 0.7  33.0 ± 0.6
O=C=C1CC=CCN1C(P)Cl>>[O-]/C=C1\CC=CC=[N+]1C(P)Cl  65.9 ± 0.8  6.8 ± 0.8
CCN(C#CF)CF>>C/C=[N+](\[C-]=C\F)CF  48.5 ± 0.6  5.1 ± 0.6
NS/C=C\[SiH](N)CBr>>N=[S+][CH-]C[SiH](N)CBr  74.4 ± 0.6  18.1 ± 0.6
C=C(N)/C(NN)=C(/N)F>>C/C(N)=C(\[N-]N)C(=[NH2+])F  44.8 ± 0.6  28.3 ± 2.1
C/C=C1\C(SC)N1S>>CCC1=[N+]([S-])C1SC  32.7 ± 0.6  3.9 ± 0.6
CC#C/C(C)=C(/O)NN>>CC#CC(C)/C(O)=[NH+]\[NH-]  50.0 ± 0.7  28.5 ± 0.6